Calculated reaction path (electronic energies, gas phase; ±0.6 kcal/mol)

O=C(CCF)/N=C\Br → C=CF.O=C=NCBr

Start (Å)
C 1.36 -0.07 0.19
C 0.30 0.75 0.89
O 0.39 1.10 2.04
N -0.73 1.23 0.04
C -1.93 0.90 0.16
C 0.84 -0.91 -0.95
F -0.09 -1.82 -0.47
Br -2.64 -0.34 1.42
H 1.85 -0.69 0.94
H 2.10 0.63 -0.20
H -2.70 1.31 -0.48
H 0.36 -0.31 -1.71
H 1.65 -1.48 -1.41

Saddle point (Å), 53 kcal/mol above the start
C 1.33 -0.16 0.25
C 0.38 1.17 1.05
O 1.01 1.63 1.95
N -0.72 1.41 0.40
C -1.43 0.53 -0.29
C 0.66 -0.96 -0.68
F 0.22 -2.16 -0.29
Br -2.56 -0.73 0.72
H 1.61 -0.68 1.16
H 2.10 0.48 -0.17
H -2.03 0.92 -1.10
H -0.63 -0.23 -0.79
H 0.83 -0.92 -1.75

Product (Å), 12 kcal/mol from the start
C 1.78 -0.60 0.02
C -0.12 1.63 1.36
O 0.62 1.71 2.26
N -0.89 1.70 0.43
C -1.68 0.73 -0.24
C 1.28 -1.41 -0.91
F 0.53 -2.47 -0.59
Br -2.62 -0.46 0.99
H 1.61 -0.79 1.07
H 2.37 0.24 -0.29
H -2.45 1.22 -0.82
H -1.07 0.08 -0.86
H 1.41 -1.30 -1.97

Changing bonds at start, saddle and product (Å; atoms numbered as listed): C1–C2 1.51, 1.81, 3.23; C6–H12 1.09, 1.48, 2.78; C5–H12 3.19, 1.21, 1.08